Calculated reactions (electronic energies, gas phase; relative to separate molecules)

**C#N.FC(F)c1ccco1**

| product | barrier (kcal/mol) |
|---|---|
| FC(F)[C@]12C=C[C@H](C=N1)O2 | 33.6 ± 0.7 |
| FC(F)[C@]12C=C[C@H](N=C1)O2 | 34.0 ± 0.7 |
| N#CC1(C(F)F)C=CCO1 | 46.3 ± 0.7 |
| N#C[C@H]1C=C[C@H](C(F)F)O1 | 46.6 ± 0.7 |
| N=CC1C=COC1=C(F)F | 51.8 ± 0.7 |
| F/C=N\C1C=CO/C1=C\F | 70.0 ± 0.7 |

---

**O=CC1CC1.O=P(O)(O)O**

| product | barrier (kcal/mol) |
|---|---|
| O=P(O)(O)OCC/C=C/O | 41.6 ± 0.7 |
| O=P(O)(O)OCC/C=C\O | 45.6 ± 0.7 |

---

**O=CC(F)F.Oc1ccccc1**

| product | barrier (kcal/mol) |
|---|---|
| O[C@@]12C=C[C@@H](C=C1)[C@H](C(F)F)O2 | 28.5 ± 0.8 |
| OC1=C[C@H]2C=C[C@@H]1[C@@H](C(F)F)O2 | 33.0 ± 0.8 |
| O=C(C(F)F)C1C=CCC=C1O | 56.6 ± 0.9 |
| OC1(OC=C(F)F)C=CC=CC1 | 56.6 ± 0.9 |
| O=CC(F)(F)C1(O)C=CCC=C1 | 68.4 ± 0.9 |

---

**N=C1NCCC1Cl**

| product | barrier (kcal/mol) |
|---|---|
| NC1=NCCC1Cl | 51.5 ± 0.5 |
| Cl.N=C1C=CCN1 | 59.3 ± 0.5 |
| N#CC(Cl)CCN | 72.9 ± 0.5 |
| N=C1CC(Cl)CN1 | 74.1 ± 0.6 |
| [NH-]C1=C(Cl)CC[NH2+]1 | 79.5 ± 0.5 |
| NC1=C(Cl)CCN1 | 85.2 ± 0.5 |
| N=C=NCCCCl | 107.5 ± 0.5 |
| C=NC(=N)C(C)Cl | 116.7 ± 0.5 |

---

**CSC=O.c1c[nH]cn1**

| product | barrier (kcal/mol) |
|---|---|
| CS[C@H]1O[C@H]2C=N[C@@H]1N2 | 37.8 ± 0.6 |
| CSC(O)C1N=CC=N1 | 41.7 ± 0.7 |
| CSC(O)n1ccnc1 | 43.0 ± 0.6 |
| CSC(=O)C1C=NCN1 | 51.8 ± 0.7 |
| CSC(=O)C1N=CCN1 | 52.6 ± 0.7 |

---

**FCc1ccco1.P**

| product | barrier (kcal/mol) |
|---|---|
| FCC1(P)C=CCO1 | 42.8 ± 0.6 |
| FC[C@H]1C=C[C@H](P)O1 | 44.2 ± 0.6 |
| FCC1=CC(P)CO1 | 48.7 ± 2.1 |
| FCC1=CCC(P)O1 | 55.0 ± 0.6 |
| FCC1(P)CC=CO1 | 56.0 ± 0.6 |

---

**OB(O)c1ccco1.S**

| product | barrier (kcal/mol) |
|---|---|
| OB(O)C1(S)C=CCO1 | 43.1 ± 0.6 |
| OB(O)[C@H]1C=C[C@H](S)O1 | 43.9 ± 0.6 |
| OB(O)[C@H]1OC=C[C@@H]1S | 46.5 ± 0.6 |
| OB(O)S.c1ccoc1 | 46.5 ± 0.6 |
| OB(O)C1(S)CC=CO1 | 49.3 ± 0.6 |
| OB(O)C1=CC(S)CO1 | 51.7 ± 0.8 |
| OB(O)C1=CCC(S)O1 | 54.0 ± 0.6 |

---

**O=C(O)OCC(F)(F)F**

| product | barrier (kcal/mol) |
|---|---|
| O=C=O.OCC(F)(F)F | 44.5 ± 0.6 |
| F.O=C1OCC(F)(F)O1 | 75.4 ± 0.6 |
| F.O=C(O)OC=C(F)F | 79.1 ± 0.6 |
| OC1(O)OC1C(F)(F)F | 81.4 ± 0.6 |
| O=C(O)OC(F)(F)CF | 87.0 ± 0.6 |
| OC1(F)OCC(F)(F)O1 | 94.1 ± 0.7 |
| O=CC(F)(F)F.O[C]O | 105.8 ± 0.7 |

---

**C=C(P)C(=C)C(C)C**

| product | barrier (kcal/mol) |
|---|---|
| CC(C)C1=C(P)CC1 | 40.6 ± 0.6 |
| C=C(C(C)C)C1CP1 | 53.9 ± 2.1 |
| C=C(C(C)=P)C(C)C | 62.2 ± 0.6 |

---

**C#CCc1ccco1.Cl**

| product | barrier (kcal/mol) |
|---|---|
| C#CCC1=CC(Cl)CO1 | 31.0 ± 0.7 |
| C#CC[C@H]1C=C[C@H](Cl)O1 | 31.0 ± 0.6 |
| C#CCC1(Cl)CC=CO1 | 33.6 ± 0.6 |
| C#CCC1=CCC(Cl)O1 | 38.1 ± 0.6 |
| C=C(Cl)Cc1ccco1 | 40.6 ± 0.6 |
| Cl/C=C/Cc1ccco1 | 46.7 ± 0.6 |

---

**CC(Br)CCCOC=N**

| product | barrier (kcal/mol) |
|---|---|
| C=CCC(C)Br.NC=O | 51.7 ± 0.6 |
| Br.C=CCCCOC=N | 53.0 ± 0.6 |
| Br.C/C=C/CCOC=N | 54.2 ± 0.7 |
| CC(Br)CCCNC=O | 56.4 ± 0.6 |
| C#N.CC(Br)CCCO | 69.2 ± 0.6 |
| C=CCC(C)Br.N=CO | 70.0 ± 0.6 |
| C=N.CC(Br)CCC=O | 88.6 ± 0.6 |
| CCCC(C)Br.N=C=O | 90.5 ± 2.1 |

---

**O=CC(F)(F)F.c1ccoc1**

| product | barrier (kcal/mol) |
|---|---|
| FC(F)(F)[C@H]1O[C@H]2C=C[C@@H]1O2 | 16.4 ± 0.8 |
| O=C(C1C=CCO1)C(F)(F)F | 43.4 ± 0.8 |
| FC(F)(F)[C@H]1O[C@H]2[C@H]3O[C@@H]1[C@@H]23 | 55.0 ± 0.8 |
| OC(c1ccco1)C(F)(F)F | 57.5 ± 0.8 |
| O=C(C1C=COC1)C(F)(F)F | 57.5 ± 0.8 |
| OC(c1ccoc1)C(F)(F)F | 59.1 ± 0.8 |